Dissociation: 5 computed examples (electronic energies, gas phase; products in contact; closed-shell steps only)

reaction energy, barrier in kcal/mol
CCC(=C=NSC#N)NC → CC/C(C#N)=[NH+]/C.N#C[S-]: -25.9 ± 0.7, 14.3 ± 2.1
NOOC1CCO1 → [NH2+]=O.[O-]C1CCO1: 12.4 ± 2.1, 12.9 ± 2.1
C=C(CC)C(N)(Br)CC → C=C(CC)C(=[NH2+])CC.[Br-]: 6.5 ± 0.7, 14.6 ± 0.7
BNC(Cl)N=C=N → BN/C=N/C#[NH+].[Cl-]: 27.8 ± 0.5, 31.5 ± 0.5
C=C(F)C(C)(NO)N(C)C → C=C(F)C(C)=[N+](C)C.[NH-]O: 50.7 ± 2.1, 53.5 ± 2.1